Easiest reactions found, calculated (gas phase, no zero-point energy; reactants and products apart; from a machine-learned potential, ±3 kJ/mol)

{"reactant": "NC#CN=C=O.OC1=CN=CC1", "reactions_kj_mol": [{"product": "NC1=C(N=C=O)[C@H]2C[C@]1(O)C=N2", "barrier": 69, "reaction_energy": -215, "type": "[4+2] cycloaddition"}, {"product": "[NH2+]=C=C1N=C([O-])[C@H]2N=CC[C@@]12O", "barrier": 77, "reaction_energy": -101, "type": "[3+2] cycloaddition"}, {"product": "N=C=CN=C=O.O=C1CC=NC1", "barrier": 99, "reaction_energy": -95}]}
{"reactant": "C=NC(=O)/C(S)=N/O", "reactions_kj_mol": [{"product": "C=NC(=O)N=C=S.O", "barrier": 147, "reaction_energy": -125, "type": "loss of water"}, {"product": "CN=C=O.ON=C=S", "barrier": 232, "reaction_energy": 46}, {"product": "C=NC(=O)C#N.OS", "barrier": 329, "reaction_energy": 23}]}